Calculated reactions, lowest barriers found (electronic energies, gas phase; reactants and products apart; from a machine-learned potential, ±0.6 kcal/mol)

**CPN=C=C=C(C)O**
- C/C(O)=C/C#N.C=P: Ea = 30 kcal/mol; reaction energy -4 kcal/mol
- C/P=N/[C]/C=C(/C)O: Ea = 40 kcal/mol; reaction energy -6 kcal/mol
- C/P=N/C=C=C(C)O: Ea = 53 kcal/mol; reaction energy 5 kcal/mol
- C/P=N/C#CC(C)O: Ea = 54 kcal/mol; reaction energy 8 kcal/mol


**C=C[C@H](C)[C@H](N)CC**
- C/C=C/C.CCC=N: Ea = 51 kcal/mol; reaction energy 16 kcal/mol
- CC[C@H]1N[C@@H](C)[C@@H]1C: Ea = 72 kcal/mol; reaction energy 3 kcal/mol
- C[C@H]1[C@H](C)[C@H](N)[C@@H]1C: Ea = 99 kcal/mol; reaction energy 1 kcal/mol


**NSON=C=O.ON1CN2OC12**
- NSO/N=C(\[O-])[N+]1(O)CN2OC21: Ea = -4 kcal/mol; reaction energy -9 kcal/mol
- NSO/N=C(/[O-])N1C[N+](O)=CO1: Ea = 22 kcal/mol; reaction energy -9 kcal/mol


**COC1=CN1O.CSCC(C)=N**
- COC1(N/C(C)=C\SC)CN1O: Ea = 30 kcal/mol; reaction energy -45 kcal/mol
- COC1=CN1OC(C)(N)CSC: Ea = 39 kcal/mol; reaction energy -16 kcal/mol